Lowest calculated barriers found (gas phase, electronic energies; relative to separate molecules; products apart, ions in contact)

Start: C=P.CC[SiH2]Cl

| product | reaction energy (kJ/mol) | barrier (kJ/mol) | kind |
|---|---|---|---|
| CC[SiH](Cl)CP | -150 ± 2 | 113 ± 2 | addition |
| CC[SiH2]CPCl | -61 ± 2 | 140 ± 2 |  |
| CCPC[SiH2]Cl | -124 ± 2 | 178 ± 2 |  |
| CC[SiH2]PCCl | 10 ± 2 | 198 ± 2 |  |
| CPC(C)[SiH2]Cl | -121 ± 2 | 281 ± 2 | addition |

---

Start: CS(=O)CCl.[CH2-][S+](C)C

| product | reaction energy (kJ/mol) | barrier (kJ/mol) | kind |
|---|---|---|---|
| C=S([O-])CCl.C[S+](C)C | 38 ± 3 | 67 ± 3 | hydrogen transfer between molecules |
| CS(=O)CC[S+](C)C.[Cl-] | -194 ± 3 | 169 ± 3 | substitution at carbon |

---

Start: C=CC(=C)C.O=C[SiH2]Cl

| product | reaction energy (kJ/mol) | barrier (kJ/mol) | kind |
|---|---|---|---|
| CC1=CCOC([SiH2]Cl)C1 | -132 ± 3 | 74 ± 3 | [4+2] cycloaddition |
| CC1=CCC([SiH2]Cl)OC1 | -128 ± 3 | 83 ± 3 | [4+2] cycloaddition |
| C=CC(=C)CC(O)[SiH2]Cl | -89 ± 3 | 86 ± 3 | addition |
| C/C=C(/C)C[SiH](Cl)C=O | -138 ± 3 | 112 ± 3 | addition |
| CC(C)=CC[SiH](Cl)C=O | -140 ± 3 | 123 ± 3 | addition |
| CC(C)=CCC(=O)[SiH2]Cl | -128 ± 3 | 142 ± 3 | addition |
| C=CC(=C)COC[SiH2]Cl | -40 ± 3 | 151 ± 3 | addition |

---

Start: Cl[SiH2]Cl.O

| product | reaction energy (kJ/mol) | barrier (kJ/mol) | kind |
|---|---|---|---|
| Cl.O[SiH2]Cl | -2 ± 1 | 93 ± 1 |  |
| O[SiH](Cl)Cl.[H][H] | -94 ± 1 | 162 ± 1 |  |